Reactions found by calculation (electronic energies, gas phase; products apart; closed-shell steps only; machine-learned potential, ±0.6 kcal/mol)

reactant: C[C@H]1[CH2:1][C@:2]1(N)[CH2:3][S:4]S
product: C[C@H]1[CH2:1][CH2:3][C@:2]1(N)[S:4]S
bonds: broken C1–C2, C3–S4; formed C1–C3, C2–S4
barrier: 56.0 kcal/mol
reaction energy: -6.6 kcal/mol

reactant: C[C@H:1]1[CH2:2][C@:3]1(N)CSS
product: C[C:1](=[CH2:2])[CH:3](N)CSS
bonds: broken C1–H4, C2–C3; formed C3–H4
barrier: 66.0 kcal/mol
reaction energy: -3.7 kcal/mol

reactant: C[C@@H]1[C@](CSS)([NH2:2])[CH2:1]1
product: C[C@@H]1[C@](CSS)([NH3+:2])[CH-:1]1
bonds: broken C1–H3; formed N2–H3
barrier: 72.5 kcal/mol
reaction energy: 68.9 kcal/mol

reactant: C[C@H]1[CH2:1][C@@:2]1(CSS)[NH2:3]
product: CC([CH3:1])[C:2](CSS)=[NH:3]
bonds: broken C1–C2, N3–H4; formed C1–H4
barrier: 84.9 kcal/mol
reaction energy: -12.9 kcal/mol

reactant: C[C@H]1C[C@:1]1([NH2:2])[CH2:3]SS
product: CC1C[C:1]1=[NH:2].SS[CH3:3]
bonds: broken C1–C3, N2–H4; formed C3–H4
barrier: 111.4 kcal/mol
reaction energy: 33.4 kcal/mol